Computed activation energies (gas phase, no zero-point energy; relative to separate molecules)

{"reactant": "C=C1COCC2(CO2)O1", "reactions_kj_mol": [{"product": "O=C1CCC(=O)COC1", "barrier": 218, "error": 2}, {"product": "C=C1COC=C(CO)O1", "barrier": 235, "error": 2}, {"product": "C=C1COCC(=O)CO1", "barrier": 259, "error": 2}, {"product": "C=C(C)OC1(C=O)CO1", "barrier": 269, "error": 2}, {"product": "CC(=O)CO/C=C1\\CO1", "barrier": 292, "error": 2}, {"product": "CC(=O)CO/C=C1/CO1", "barrier": 313, "error": 2}, {"product": "O=C1COCC2(CO2)C1", "barrier": 326, "error": 8, "type": "[1,3] shift of a group"}]}


{"reactant": "BO.C=C(C)/C=C/C#N", "reactions_kj_mol": [{"product": "C=C(C)CC(BO)C#N", "barrier": 83, "error": 3, "type": "addition"}, {"product": "C=C(C)C(BO)CC#N", "barrier": 106, "error": 3, "type": "addition"}, {"product": "C/C(=C/CC#N)CBO", "barrier": 115, "error": 3, "type": "addition"}, {"product": "C=C(C)CC=C=NBO", "barrier": 173, "error": 3, "type": "addition"}, {"product": "BOC(C)(C)/C=C/C#N", "barrier": 215, "error": 3, "type": "addition"}, {"product": "BOC(=N)/C=C/C(=C)C", "barrier": 217, "error": 3, "type": "addition"}, {"product": "C/C(=C\\CC#N)CBO", "barrier": 240, "error": 3, "type": "addition"}, {"product": "C=C(C)C(BO)C=C=N", "barrier": 272, "error": 3, "type": "addition"}]}


{"reactant": "CP(C)/C=C/C#N.Cl", "reactions_kj_mol": [{"product": "CP(C)(Cl)=CCC#N", "barrier": 129, "error": 2, "type": "addition"}, {"product": "CP(C)/C=C/C(=N)Cl", "barrier": 148, "error": 2, "type": "addition"}, {"product": "CP(C)C(Cl)C=C=N", "barrier": 167, "error": 2, "type": "addition"}, {"product": "CP(C)C(Cl)CC#N", "barrier": 179, "error": 2, "type": "addition"}, {"product": "CP(C)CC(Cl)C#N", "barrier": 202, "error": 2, "type": "addition"}]}


{"reactant": "C[C@H]1OC(Br)=C[C@@H]1O", "reactions_kj_mol": [{"product": "C[C@@H]1[C@@H](O)[C@H]1C(=O)Br", "barrier": 207, "error": 2, "type": "[1,3] shift of a group"}, {"product": "CC/C(O)=C\\C(=O)Br", "barrier": 226, "error": 2}, {"product": "C=CC(O)/C=C(\\O)Br", "barrier": 229, "error": 2}, {"product": "Cc1ccc(Br)o1.O", "barrier": 249, "error": 2, "type": "loss of water"}, {"product": "C=C(Br)OC(C)C=O", "barrier": 264, "error": 2}, {"product": "C[C@@H]1C=C[C@](O)(Br)O1", "barrier": 267, "error": 2, "type": "[1,3] shift of a group"}, {"product": "C=CC(O)CC(=O)Br", "barrier": 267, "error": 2}]}